Easiest reactions found, calculated (gas phase, no zero-point energy; reactants and products apart)

{
  "reactant": "Cc1cc(=S)n(N)o1.Cc1nccn1C",
  "reactions_kcal_mol": [
    {
      "product": "CN1[C@@H]2C=N[C@@]1(C)[C@H]1C(=S)N(N)O[C@@]21C",
      "barrier": 31.9,
      "reaction_energy": 6.7,
      "error": 1.1,
      "type": "[4+2] cycloaddition"
    }
  ]
}

---

{
  "reactant": "CCC1=NN=C=CC1",
  "reactions_kcal_mol": [
    {
      "product": "C=CC#N.CCC#N",
      "barrier": 3.8,
      "reaction_energy": -53.6,
      "error": 0.6,
      "type": "retro-[4+2] cycloaddition"
    },
    {
      "product": "CCC1=CC[C]N=N1",
      "barrier": 52.7,
      "reaction_energy": 18.5,
      "error": 2.1,
      "type": "[1,6] hydrogen shift"
    }
  ]
}